Dissociation: 7 computed examples (gas phase, no zero-point energy; products in contact)

(reaction energy, barrier; kcal/mol)
- C=CC(N)(Br)CC → C=CC(=[NH2+])CC.[Br-]: 5.6 ± 0.5, 17.7 ± 0.5
- C=C(F)SC(N)(NN)OC → C=C(F)[S-].COC(=[NH2+])NN: 3.7 ± 0.7, 5.0 ± 0.7
- CC(C=O)=C1CC(NOCl)C1 → CC(C=O)=C1CC([NH+]=O)C1.[Cl-]: -7.9 ± 0.8, 13.0 ± 2.1
- CN/C(N)=C(/C)C(P)(S)NC → CN/C(N)=C(C)\C(P)=[NH+]/C.[SH-]: 7.5 ± 0.8, 13.9 ± 0.8
- C[Si](C)(CCO)[Cl+]CO → C=[OH+].C[Si](C)(Cl)CCO: -7.2 ± 0.6, 8.0 ± 0.6
- C=C[C@](NN)(SPC)[C@H](C)O → C=C/C(=[NH+]\N)C(C)O.CP[S-]: 23.4 ± 0.8, 29.8 ± 0.8
- [O-]C(F)c1ccncc1 → O=Cc1ccncc1.[F-]: 0.9 ± 0.6, 5.5 ± 0.6